Loss of fluoromethane, calculated (gas phase, electronic energies; products apart; closed-shell steps only)

(barrier, reaction energy; kJ/mol)
- COC1(F)CCC(O)=NO1 → CF.O=C1CCC(O)=NO1: 318 ± 3, 33 ± 3
- C[C@@H](F)[C@@H](C)Cl → C/C=C\Cl.CF: 453 ± 2, 129 ± 2
- CO[C@@](F)(N=O)[C@H]1C[C@@H]1N → CF.N[C@H]1C[C@@H]1C(=O)N=O: 337 ± 3, 44 ± 9
- C[BH2-][OH+]CF → CBO.CF: 256 ± 2, -154 ± 1
- CC1(CF)CCN(O)C1 → CC1=CCN(O)C1.CF: 384 ± 9, 111 ± 3